Lowest calculated barriers found (electronic energies, gas phase; products apart; closed-shell steps only)

Reactant: C=CC(=O)S
Product: C=CC(O)=S
Barrier: 127 ± 2 kJ/mol
Reaction energy: +5 ± 1 kJ/mol

Reactant: C=CC(=O)S
Product: O=C=CCS
Barrier: 218 ± 1 kJ/mol
Reaction energy: +47 ± 2 kJ/mol

Reactant: C=CC(=O)S
Product: CC1SC1=O
Barrier: 235 ± 8 kJ/mol
Reaction energy: +24 ± 1 kJ/mol

Reactant: C=CC(=O)S
Product: C=C.O=C=S
Barrier: 240 ± 9 kJ/mol
Reaction energy: -19 ± 2 kJ/mol

Reactant: C=CC(=O)S
Product: SC1=CCO1
Barrier: 242 ± 1 kJ/mol
Reaction energy: +143 ± 1 kJ/mol

Reactant: C=CC(=O)S
Product: C=C=C(O)S
Barrier: 309 ± 1 kJ/mol
Reaction energy: +142 ± 1 kJ/mol

Reactant: N=NCCC(BCN)=C=CBr
Product: N=N[C@@H]1C[C@@]1(BCN)/C=C\Br
Barrier: 229 ± 3 kJ/mol
Reaction energy: -10 ± 3 kJ/mol

Reactant: N=NCCC(BCN)=C=CBr
Product: C=CN=N.NCBC#CCBr
Barrier: 234 ± 3 kJ/mol
Reaction energy: +69 ± 3 kJ/mol

Reactant: C/C=C\OC(=O)C(=O)CC
Product: CCC(=C=O)OC(C)C=O
Barrier: 253 ± 2 kJ/mol
Reaction energy: +137 ± 2 kJ/mol

Reactant: C/C=C\OC(=O)C(=O)CC
Product: C=CC=O.CCC(=O)C=O
Barrier: 258 ± 2 kJ/mol
Reaction energy: +114 ± 2 kJ/mol

Reactant: C/C=C\OC(=O)C(=O)CC
Product: CC=C=O.CCC(O)=C=O
Barrier: 348 ± 2 kJ/mol
Reaction energy: +202 ± 2 kJ/mol